Loss of formic acid: 5 computed examples (gas phase, no zero-point energy; closed-shell steps only; ±2 kJ/mol)

(barrier; kJ/mol)
- CC(=C=C=O)OC=O → C=C=C=C=O.O=CO: 206
- CC(O)(C=N)OC=O → CC(O)=C=N.O=CO: 238
- CC(O)(C=N)OC=O → C=C(O)C=N.O=CO: 159
- CC(O)(C=N)OC=O → CC(=O)C=N.O=CO: 79
- C=NC(N)(CC)OCO → CC/C(N)=N\C.O=CO: 166